Isomers by computed energy, kcal/mol (gas phase, electronic energies; best shapes found; from a machine-learned potential)

isomer,energy
C/C=C(\Cl)C[SiH](C)Cl,0.0
C[C@@H]1[Si@H](C)CC1(Cl)Cl,36.4 ± 0.6
C/[SiH]=C(/C)C(C)(Cl)Cl,62.8 ± 0.6
C=[SiH]CC(Cl)(Cl)CC,64.6 ± 0.6

isomer,energy
C/C=C1\CN=C(/C=N/C)C=N1,0.0
C=NC(=C\N=C=CC)/C=N/C,33.3 ± 0.8
C=N/C=C(\CN=C=CC)N=C,37.4 ± 0.8
C#[N+][C-](/C=N\C=C\C)/C=N/C,49.2 ± 0.8

isomer,energy
N=C(O)/N=C(/O)C(=O)Cl,0.0
N=C(N=O)/C(O)=C(\O)Cl,74.4 ± 0.6
N=C1N(O)C1(O)C(=O)Cl,78.1 ± 0.6

isomer,energy
Cc1[bH-]c[nH+]c(Cl)c1,0.0
CC1=CC(Cl)=NCB1,14.0 ± 0.6
C=C1BCNC(Cl)=C1,19.4 ± 0.6
CC1BC=NC(Cl)=C1,24.8 ± 0.6

isomer,energy
C=CC(Cl)(C(N)=O)C(C)(C)C,0.0
C=CC(Cl)(C(=N)O)C(C)(C)C,13.9 ± 0.8
C[C@@H]1OC(=N)[C@@]1(Cl)C(C)(C)C,14.5 ± 0.8

isomer,energy
C[C@@H]1S[C@@]1(C)C(C)(C)CO,0.0
C=C(C(C)S)C(C)(C)CO,6.0 ± 0.7
C/C=C(\CS)C(C)(C)CO,8.7 ± 0.7
C[C@@H](S)[C@@]1(C)OCC1(C)C,9.4 ± 0.7

isomer,energy
C=C1CC(=N)C(CC)=N1,0.0
CCC1=C=NCCC=N1,42.3 ± 0.6
C=C/N=C(/CC)C1=NC1,49.1 ± 0.6
C/C=N/C1(C2=NC2)CC1,53.4 ± 0.6

isomer,energy
BN(C=N)CC1CC1,0.0
[BH3-]N=C=[NH+]CCC=C,31.2 ± 0.6
BC(=N)NCC1CC1,33.6 ± 0.6
[BH3-]N(C#[NH+])CC1CC1,40.7 ± 0.6

isomer,energy
N=C=NC(=O)F,0.0
Fc1nnco1,21.5 ± 0.4
Fc1ncno1,25.7 ± 0.4
O=C=N/C=N\F,41.0 ± 0.4
O=C(F)N1C=N1,58.8 ± 0.4
O=C1N2C(F)N12,61.4 ± 0.5

isomer,energy
C=NC(=C)C(=O)C(C)=N,0.0
C=C=C(ON=C)C(C)=N,53.6 ± 0.6
C#CC1(C(C)=N)ON1C,66.4 ± 0.6
C=C1/C(=C(\C)[NH-])O[N+]1=C,97.4 ± 2.1